Lowest calculated barriers found (gas phase, no zero-point energy; relative to separate molecules; products apart, ions in contact; closed-shell steps only; machine-learned potential)

**C[C@@H](N)[C@@](Br)(CO)N(C)CN**
* C/[NH+]=C(\CO)C(C)N.C=N.[Br-], activation energy 258 ± 3 kJ/mol, ΔE 26 ± 3 kJ/mol
* C=C/C(CO)=[N+](/C)CN.N.[Br-], activation energy 307 ± 3 kJ/mol, ΔE 63 ± 3 kJ/mol

**NOCNS.ONCN=S**
* NOCNSSNCNO, activation energy 54 ± 9 kJ/mol, ΔE -199 ± 9 kJ/mol  (addition)

**N=C1CNN1.NC(S)=C=C=S**
* NC(=S)C#C[S-].NC1=[NH+]NC1, activation energy -34 ± 3 kJ/mol, ΔE -85 ± 3 kJ/mol  (hydrogen transfer between molecules)
* N=C(S)C=C=S.N=C1CNN1, activation energy 66 ± 3 kJ/mol, ΔE -19 ± 3 kJ/mol
* N#CCNN.N=C(S)C=C=S, activation energy 86 ± 3 kJ/mol, ΔE -83 ± 3 kJ/mol

**NC1=C/C(=C(/O)Cl)C1**
* C=C(N)C=C=C(O)Cl, activation energy 182 ± 2 kJ/mol, ΔE 35 ± 2 kJ/mol  (ring opening)
* Cl.NC1=CC(=C=O)C1, activation energy 201 ± 2 kJ/mol, ΔE 69 ± 3 kJ/mol  (loss of hydrogen chloride)
* NC1=CC(C(=O)Cl)C1, activation energy 251 ± 3 kJ/mol, ΔE -78 ± 2 kJ/mol  ([1,3] hydrogen shift)
* N=C1C=C(C(O)Cl)C1, activation energy 341 ± 2 kJ/mol, ΔE -5 ± 2 kJ/mol  ([1,5] hydrogen shift)
* N=C1CC(=C(O)Cl)C1, activation energy 343 ± 2 kJ/mol, ΔE -2 ± 2 kJ/mol  ([1,3] hydrogen shift)
* NC1=CC(C(O)Cl)=C1, activation energy 350 ± 2 kJ/mol, ΔE 143 ± 2 kJ/mol  ([1,3] hydrogen shift)
* C/C(C=C=N)=C(\O)Cl, activation energy 391 ± 2 kJ/mol, ΔE -4 ± 2 kJ/mol

**CC1=NOC(=O)SC1**
* C=S.CC#N.O=C=O, activation energy 159 ± 3 kJ/mol, ΔE -90 ± 2 kJ/mol
* C=C(C)N=O.O=C=S, activation energy 198 ± 3 kJ/mol, ΔE 83 ± 2 kJ/mol  (retro-[4+2] cycloaddition)
* C=C1CSC(=O)ON1, activation energy 281 ± 2 kJ/mol, ΔE 54 ± 2 kJ/mol  ([1,3] hydrogen shift)

**C=C=C=C(O)C(=O)CC**
* CC#CC(=O)C(=O)CC, activation energy 229 ± 2 kJ/mol, ΔE -38 ± 2 kJ/mol  ([1,5] hydrogen shift)
* C=C=CC(=O)C(=O)CC, activation energy 242 ± 2 kJ/mol, ΔE -43 ± 2 kJ/mol  ([1,3] hydrogen shift)

**C#C/C(O)=C(\C=N)CO**
* OCC1=CNC=C=C1O, activation energy 86 ± 3 kJ/mol, ΔE -58 ± 3 kJ/mol  (ring closure (ring of 6))
* C#CC(=O)C(=C)C=N.O, activation energy 138 ± 3 kJ/mol, ΔE 42 ± 3 kJ/mol  (loss of water)
* C=C=C(O)C(=C=N)CO, activation energy 246 ± 3 kJ/mol, ΔE 58 ± 3 kJ/mol  ([1,5] hydrogen shift)

**C#CC(NC)C1=C(CC)C1**
* CNC1=CCCCC2=C1C2, activation energy 338 ± 9 kJ/mol, ΔE -155 ± 3 kJ/mol
* C#C[C@@H]1N(C)[C@@]12C[C@H]2CC, activation energy 338 ± 3 kJ/mol, ΔE -31 ± 3 kJ/mol
* C#CC(NC)C(C)=C=CC, activation energy 351 ± 3 kJ/mol, ΔE -82 ± 3 kJ/mol
* C=C1C(C2=C(CC)C2)N1C, activation energy 373 ± 3 kJ/mol, ΔE 5 ± 3 kJ/mol

**N#CC1CCS1.NC1CC=NC1**
* N=C([C@@H]1C[C@@H](N)C=N1)[C@@H]1CCS1, activation energy 155 ± 4 kJ/mol, ΔE -46 ± 4 kJ/mol  (addition)
* N[C@@H]1C=N[C@@H](/N=C/[C@H]2CCS2)C1, activation energy 169 ± 4 kJ/mol, ΔE -21 ± 4 kJ/mol  (addition)

**O=C1BSCCC1=S**
* [O+]#CC12CCS[BH-]1S2, activation energy 77 ± 2 kJ/mol, ΔE -15 ± 2 kJ/mol
* [O+]#C[BH-]1SCCC1=S, activation energy 85 ± 2 kJ/mol, ΔE -36 ± 2 kJ/mol  ([1,2] shift of a group)
* B1SCC[C-]2[S+]3OC123, activation energy 161 ± 9 kJ/mol, ΔE 61 ± 2 kJ/mol
* O=C1[BH-]2[SH+]C2CC1=S, activation energy 199 ± 2 kJ/mol, ΔE 74 ± 2 kJ/mol
* O=C1BSCC=C1S, activation energy 232 ± 2 kJ/mol, ΔE -32 ± 2 kJ/mol  ([1,3] hydrogen shift)

**C[C@@H]1NO[C@](O)(CO)S1**
* CC(S)NOC(=O)CO, activation energy 158 ± 3 kJ/mol, ΔE -19 ± 3 kJ/mol
* CC(NO)SC(=O)CO, activation energy 203 ± 3 kJ/mol, ΔE -7 ± 3 kJ/mol
* CC1NS1.O=C(O)CO, activation energy 246 ± 9 kJ/mol, ΔE -52 ± 3 kJ/mol

**C=C(C=N)CC.Cc1cccp1C**
* CC[C@@]1(C=N)C[C@H]2C=C[C@]1(C)P2C, activation energy 77 ± 4 kJ/mol, ΔE -70 ± 4 kJ/mol  ([4+2] cycloaddition)
* CC[C@@]1(C=N)C[C@]2(C)C=C[C@H]1P2C, activation energy 94 ± 4 kJ/mol, ΔE -72 ± 4 kJ/mol  ([4+2] cycloaddition)
* C=C(CC)[C@@H]1N[C@]2(C)C=C[C@H]1P2C, activation energy 114 ± 4 kJ/mol, ΔE -25 ± 4 kJ/mol  ([4+2] cycloaddition)
* C=C(CC)[C@@H](N)[C@H]1C=CP(C)C1=C, activation energy 139 ± 4 kJ/mol, ΔE -29 ± 4 kJ/mol  (addition)